Loss of ethylene: 6 computed examples (gas phase, electronic energies; products apart; closed-shell steps only; ±0.6 kcal/mol)

barrier, reaction energy in kcal/mol
CCC1=NN1CC | C=C.CCC1=NN1 | 46.0 | +24.1
CCC1(S)OCCC1=S | C=C.SC1=C(S)OCC1 | 49.5 | +30.3
C=C(C)N(CC)C(=C)N | C=C.C=C(N)N=C(C)C | 57.6 | +14.4
CCN1C(C)=CCCP1CC | C=C.CCP1CCCC(C)=N1 | 60.3 | +19.5
C=C=CCCSCC | C=C.C=C=CCCS | 76.3 | +25.1
CCP(C)C(O)O | C=C.CPC(O)O | 76.4 | +30.8